Calculated barriers (gas phase, no zero-point energy; relative to the pair in contact)

Reactions of CC(Br)c1ccc(N)cc1.[CH2-]C#N
→ CC#N.CC=C1C=CC(=N)C=C1.[Br-]: barrier 20 ± 4 kJ/mol  (loss of bromide)
→ C/C=C1\C=CC(N)=CC1CC#N.[Br-]: barrier 88 ± 4 kJ/mol
→ CC#N.C[C-](Br)c1ccc(N)cc1: barrier 106 ± 4 kJ/mol  (hydrogen transfer between molecules)
→ C[C@H](Br)C1=C[C@@H](CC#N)C(N)=C[CH-]1: barrier 109 ± 4 kJ/mol  (addition)
→ CC#N.CC(Br)c1[c-]cc(N)cc1: barrier 114 ± 4 kJ/mol  (hydrogen transfer between molecules)
→ CC#N.CC(Br)c1c[c-]c(N)cc1: barrier 116 ± 4 kJ/mol  (hydrogen transfer between molecules)

---

Reactions of ClCCCBr.[CH2-]C#N
→ N#CCCCCCl.[Br-]: barrier 23 ± 3 kJ/mol  (substitution at carbon)
→ C=CCCl.CC#N.[Br-]: barrier 47 ± 2 kJ/mol  (loss of bromide)
→ N#CCCCCBr.[Cl-]: barrier 51 ± 2 kJ/mol  (substitution at carbon)
→ CC#N.Cl[CH-]CCBr: barrier 71 ± 2 kJ/mol  (hydrogen transfer between molecules)

---

Reactions of [CH2-]C#N.[SiH3]CCBr
→ N#CCCC[SiH3].[Br-]: barrier 28 ± 2 kJ/mol  (substitution at carbon)
→ CC#N.[SiH3]C[CH-]Br: barrier 83 ± 2 kJ/mol  (hydrogen transfer between molecules)
→ C=C=NCC[SiH3].[Br-]: barrier 178 ± 9 kJ/mol  (substitution at carbon)

---

Reactions of C=CCC(C)Br.[CH2-]C#N
→ C=CCC(C)CC#N.[Br-]: barrier 57 ± 3 kJ/mol  (substitution at carbon)
→ C=CCC=C.CC#N.[Br-]: barrier 63 ± 3 kJ/mol  (loss of bromide)
→ C[C@H]1C[C@H]1CCC#N.[Br-]: barrier 83 ± 3 kJ/mol
→ [CH2-][C@H](CC#N)C[C@H](C)Br: barrier 86 ± 3 kJ/mol  (addition)
→ C=CC[C-](C)Br.CC#N: barrier 88 ± 3 kJ/mol  (hydrogen transfer between molecules)
→ C=CC[CH-]Br.CCC#N: barrier 367 ± 3 kJ/mol  (substitution at carbon)

---

Reactions of CC(Br)CCl.[CH2-]C#N
→ CC(CCl)CC#N.[Br-]: barrier 36 ± 3 kJ/mol  (substitution at carbon)
→ C=CCCl.CC#N.[Br-]: barrier 69 ± 2 kJ/mol  (loss of bromide)
→ CC#N.C[C-](Br)CCl: barrier 73 ± 2 kJ/mol  (hydrogen transfer between molecules)
→ C/C=C/Cl.CC#N.[Br-]: barrier 76 ± 2 kJ/mol  (loss of bromide)
→ CC#N.CC(Br)[CH-]Cl: barrier 78 ± 2 kJ/mol  (hydrogen transfer between molecules)

---

Reactions of Cc1ccc(C(C)Br)cc1.[F-]
→ Cc1ccc(C(C)F)cc1.[Br-]: barrier 41 ± 3 kJ/mol  (substitution at carbon)
→ C=Cc1ccc(C)cc1.F.[Br-]: barrier 42 ± 3 kJ/mol  (loss of bromide)
→ C=c1ccc(=CC)cc1.F.[Br-]: barrier 49 ± 3 kJ/mol  (loss of bromide)
→ C/C=C1/C=CC(C)=CC1F.[Br-]: barrier 79 ± 3 kJ/mol

---

Reactions of C[C@H](Br)[C@H]1CO1.[F-]
→ C/C=C1\CO1.F.[Br-]: barrier 39 ± 2 kJ/mol  (loss of bromide)
→ C=CC1CO1.F.[Br-]: barrier 40 ± 2 kJ/mol  (loss of bromide)
→ C[C@@H](F)[C@H]1CO1.[Br-]: barrier 49 ± 2 kJ/mol  (substitution at carbon)
→ C[C@H](Br)[C@@H](F)C[O-]: barrier 79 ± 2 kJ/mol
→ C/C=C\OCF.[Br-]: barrier 184 ± 2 kJ/mol
→ C/C=C/C=O.F.[Br-]: barrier 192 ± 2 kJ/mol  (loss of bromide)
→ C=C([O-])C(C)Br.F: barrier 198 ± 9 kJ/mol

---

Reactions of CC(Br)CCl.[F-]
→ C/C=C/Cl.F.[Br-]: barrier 19 ± 2 kJ/mol  (loss of bromide)
→ C=CCCl.F.[Br-]: barrier 38 ± 2 kJ/mol  (loss of bromide)
→ CC(F)CCl.[Br-]: barrier 45 ± 2 kJ/mol  (substitution at carbon)
→ CC(Br)CF.[Cl-]: barrier 61 ± 2 kJ/mol  (substitution at carbon)
→ C=C(C)Br.F.[Cl-]: barrier 78 ± 2 kJ/mol  (loss of chloride)